Computed barriers and reaction energies (gas phase, electronic energies; products apart; closed-shell steps only)

C=C1C[NH:1][CH:2]([NH2:3])C1=O>>C=C1C[N:1]=[CH:2]C1=O.[NH3:3]
broken N1-H4, C2-N3; formed N3-H4
Ea = 2.40 ± 0.03 eV   ΔE 0.39 ± 0.02 eV

C=C1CNC([NH2:1])[C:2]1=[O:3]>>C=C1CN[C@H]2[NH:1][C@@:2]12[OH:3]
broken N1-H4; formed N1-C2, O3-H4
Ea = 2.94 ± 0.02 eV   ΔE 0.97 ± 0.02 eV

O=[C:4]1C(=[CH2:1])CN[CH:2]1[NH2:3]>>O=[C:4]=C(CN[CH:2]=[NH:3])[CH3:1]
broken C2-C4, N3-H5; formed C1-H5
Ea = 3.15 ± 0.02 eV   ΔE 0.31 ± 0.02 eV

C=C1C[NH:1][CH:2]([NH2:3])C1=O>>C=C(C[NH2:1])C(=O)[CH:2]=[NH:3]
broken N1-C2, N3-H4; formed N1-H4
Ea = 3.36 ± 0.02 eV   ΔE 0.46 ± 0.02 eV

C=C1CN[CH:1](N)C1=[O:2]>>C=C1CN[C:1](N)=C1[OH:2]
broken C1-H3; formed O2-H3
Ea = 3.56 ± 0.03 eV   ΔE 0.09 ± 0.02 eV

---

CC(=[CH2:1])[C@@H:2](N)[C@H:3](CCl)N=[NH:4]>>C/C([CH2:1][NH:4]/N=[CH:3]/CCl)=[CH:2]\N
broken C2-C3; formed C1-N4
Ea = 1.39 ± 0.03 eV   ΔE -0.23 ± 0.03 eV

C=C(C)[C@@H:1]([NH2:2])[C@H:3](CCl)N=[NH:4]>>C=C(C)[CH:1]=[NH:2].ClC/[CH:3]=N/[NH2:4]
broken C1-C3, N2-H5; formed N4-H5
Ea = 1.59 ± 0.03 eV   ΔE 0.40 ± 0.03 eV

CC(=[CH2:1])[C@@H:2](N)[C@H:3](CCl)N=[NH:4]>>C/C([CH2:1][NH:4]/N=[CH:3]/CCl)=[CH:2]/N
broken C2-C3; formed C1-N4
Ea = 1.82 ± 0.03 eV   ΔE -0.22 ± 0.03 eV

CC(=[CH2:1])[C@@H:2](N)[C@@H:3](N=N)[CH2:4]Cl>>CC([CH3:1])=[CH:2]N.N=N/[CH:3]=[CH:4]/Cl
broken C2-C3, C4-H5; formed C1-H5
Ea = 2.10 ± 0.03 eV   ΔE 0.79 ± 0.03 eV

CC(=[CH2:1])[C@@H:2](N)[C@H](CCl)[N:3]=[NH:4]>>CC1=[C:2](N)C(CCl)[NH:3][NH:4][CH2:1]1
broken C2-H5; formed C1-N4, N3-H5
Ea = 2.29 ± 0.03 eV   ΔE -0.67 ± 0.03 eV

C=C(C)[C@@H](N)[C@H:1]([CH2:2][Cl:3])[N:4]=[NH:5]>>C=C(C)C(N)[CH:1]=[CH2:2].[ClH:3].[N:4]#[N:5]
broken C1-N4, C2-Cl3, C2-H6, N5-H7; formed C2-H7, Cl3-H6
Ea = 3.03 ± 0.03 eV   ΔE -1.57 ± 0.03 eV

---

CC/C(C#[N:1])=C/[OH:2]>>CCC(=C=[NH:1])C=[O:2]
broken O2-H3; formed N1-H3
Ea = 1.90 ± 0.02 eV   ΔE 0.72 ± 0.02 eV

---

C[C:1]1=N[CH:2]1[O:3]C=[O:4]>>C[C:1]1([O:4]C=[O:3])N=[CH:2]1
broken C2-O3; formed C1-O4
Ea = 1.17 ± 0.02 eV   ΔE 0.18 ± 0.02 eV

C([O:3][CH:2]1N=C1[CH3:1])=[O:4]>>C(=[O:3])[OH:4].N1=[CH:2]C1=[CH2:1]
broken C1-H5, C2-O3; formed O4-H5
Ea = 1.98 ± 0.02 eV   ΔE 1.41 ± 0.02 eV

C[C:1]1=N[CH:2]1[O:3][CH:4]=O>>C[CH:1]1N=[CH:2]1.O=[C:4]=[O:3]
broken C2-O3, C4-H5; formed C1-H5
Ea = 2.18 ± 0.02 eV   ΔE -0.44 ± 0.02 eV

CC1=[N:1][CH:2]1[O:3][CH:4]=O>>CC1=[CH:2][NH:1]1.O=[C:4]=[O:3]
broken C2-O3, C4-H5; formed N1-H5
Ea = 2.64 ± 0.02 eV   ΔE 0.82 ± 0.02 eV

---

CC1=C[N:1]2[CH2:2][O:3][N:4](C)[CH2:5][CH:6]2O1>>C[N:4]=[CH2:5].Cc1c[n:1][cH:6]o1.[CH2:2]=[O:3]
broken N1-C2, O3-N4, C5-C6
Ea = 2.28 ± 0.03 eV   ΔE -0.20 ± 0.04 eV

CN1CC2O[C:1](C)=C[N:2]2[CH2:3]O1>>CN1C[C@H]2O[C@:1](C)(C=[N:2]2)[CH2:3]O1
broken N2-C3; formed C1-C3
Ea = 2.81 ± 0.09 eV   ΔE -0.29 ± 0.03 eV

---

C/C(=C(\C)[NH:3]C)[CH2:2][CH2:1]C>>CC(/C(C)=[N:3]/C)=[CH2:2].C[CH3:1]
broken C1-C2, N3-H4; formed C1-H4
Ea = 2.89 ± 0.03 eV   ΔE 0.61 ± 0.03 eV

CCC/C(C)=C(/[CH3:1])[NH:2]C>>CCC/C(C)=C(/[CH2-:1])[NH2+:2]C
broken C1-H3; formed N2-H3
Ea = 3.08 ± 0.03 eV   ΔE 2.52 ± 0.03 eV

---

C[C@@H]1[C@H:1]([SiH3:2])[C@:3]1(Cl)[F:4]>>CC1[CH:1]=[C:3]1Cl.[SiH3:2][F:4]
broken C1-Si2, C3-F4; formed Si2-F4
Ea = 2.21 ± 0.02 eV   ΔE 0.28 ± 0.02 eV

---

CC[C:2](C(C)[C:3]#C[NH:4]N)=[CH2:1]>>CC[C@:2]1([CH3:1])[C@@H](C)[C:3]1=C=[N:4]N
broken N4-H5; formed C1-H5, C2-C3
Ea = 1.99 ± 0.03 eV   ΔE -0.09 ± 0.03 eV

CC[C:2](C(C)[C:3]#[C:4]NN)=[CH2:1]>>CC[C@:2]12[C@@H](C)[C:3]1=[C:4](NN)[CH2:1]2
formed C1-C4, C2-C3
Ea = 2.74 ± 0.09 eV   ΔE 1.08 ± 0.03 eV